Calculated reaction energies (gas phase, electronic energies; products apart; closed-shell steps only; ±3 kJ/mol)

reactant: [SiH3]O/C=C(\CCl)C[NH:3][CH2:2][NH2:1]
product: [NH3:1].[SiH3]O/C=C(\CCl)C[N:3]=[CH2:2]
bonds: broken N1-C2, N3-H4; formed N1-H4
reaction energy: 53 kJ/mol

reactant: [SiH3]O/C=C(\CCl)C[NH:3][CH2:2][NH2:1]
product: [NH:1]=[CH2:2].[SiH3]O/C=C(\CCl)C[NH2:3]
bonds: broken N1-H4, C2-N3; formed N3-H4
reaction energy: 78 kJ/mol

reactant: [SiH3]O/[CH:3]=[C:2](\CCl)CNC[NH2:1]
product: [SiH3]O[C@H:3]1[NH:1]CNC[C@@H:2]1CCl
bonds: broken N1-H4; formed N1-C3, C2-H4
reaction energy: -78 kJ/mol

reactant: N[CH2:1][NH:2][CH2:3]/C(=C/O[SiH3])CCl
product: N[CH3:1].[SiH3]O/C=C(\CCl)[CH:3]=[NH:2]
bonds: broken C1-N2, C3-H4; formed C1-H4
reaction energy: 52 kJ/mol

reactant: NC[NH:1]C/[C:2](CCl)=[CH:3]/O[SiH3]
product: NC[N:1]1C[C@@H:2](CCl)[C@@H:3]1O[SiH3]
bonds: broken N1-H4; formed N1-C3, C2-H4
reaction energy: 7 kJ/mol